Calculated reaction energies (gas phase, electronic energies; reactants and products apart; ±0.5 kcal/mol)

From NCC(N)=O.NN

| product | reaction energy (kcal/mol) |
|---|---|
| NCC(N)(O)NN | -0.7 |
| N.NCC(=O)NN | -5.9 |